[1,3] hydrogen shift, calculated barrier (gas phase, no zero-point energy; closed-shell steps only; ±0.6 kcal/mol)

(barrier; kcal/mol)
CCC1N=C(S)OC1=O → CCC1NC(=S)OC1=O: 34
CCC/C(O)=N\C(C)C → CCCC(=O)NC(C)C: 34
CCCSC(O)=C=NO → CCCS/C(O)=C/N=O: 39
O=C(O)NC=S → OC(O)=NC=S: 54
C=C(NCC)C(CC)OC → CC/N=C(/C)C(CC)OC: 68
CNC(S)CO → C[NH2+]C(S)[CH-]O: 69